Computed reactions, easiest found (gas phase, electronic energies; relative to separate molecules; closed-shell steps only)

{
  "reactant": "C#CC1CO1.c1ccoc1",
  "reactions_kj_mol": [
    {
      "product": "C1=C[C@H]2O[C@@H]1C=C2[C@H]1CO1",
      "barrier": 102,
      "reaction_energy": -66,
      "error": 2,
      "type": "[4+2] cycloaddition"
    },
    {
      "product": "C1=C[C@H]2O[C@@H]1C=C2[C@@H]1CO1",
      "barrier": 107,
      "reaction_energy": -67,
      "error": 2,
      "type": "[4+2] cycloaddition"
    },
    {
      "product": "C(=CC1C=COC1)=C1CO1",
      "barrier": 186,
      "reaction_energy": 7,
      "error": 2,
      "type": "addition"
    },
    {
      "product": "C(#C[C@H]1CO1)[C@H]1C=CCO1",
      "barrier": 201,
      "reaction_energy": -15,
      "error": 2,
      "type": "addition"
    },
    {
      "product": "C1=COC[C@H]2C=CO[C@H]2C=1",
      "barrier": 216,
      "reaction_energy": -86,
      "error": 2
    },
    {
      "product": "C#C[C@]1([C@@H]2C=CCO2)CO1",
      "barrier": 252,
      "reaction_energy": -25,
      "error": 2,
      "type": "addition"
    }
  ]
}

{
  "reactant": "NC1CO1.c1ccoc1",
  "reactions_kj_mol": [
    {
      "product": "N[C@H]1CO[C@H]2C=CO[C@@H]12",
      "barrier": 166,
      "reaction_energy": -117,
      "error": 3
    },
    {
      "product": "N[C@H]1OC[C@H]2C=C[C@@H]1O2",
      "barrier": 301,
      "reaction_energy": -99,
      "error": 3
    }
  ]
}

{
  "reactant": "N#Cc1ccc(C2CO2)cc1.c1ccoc1",
  "reactions_kj_mol": [
    {
      "product": "N#C[C@@]12C=C[C@@]([C@H]3CO3)(C=C1)[C@H]1OC=C[C@H]12",
      "barrier": 170,
      "reaction_energy": 72,
      "error": 5,
      "type": "[4+2] cycloaddition"
    },
    {
      "product": "N#CC1=C[C@H](c2ccoc2)C([C@H]2CO2)=CC1",
      "barrier": 267,
      "reaction_energy": 36,
      "error": 5,
      "type": "addition"
    }
  ]
}

{
  "reactant": "C1CO1.NN",
  "reactions_kj_mol": [
    {
      "product": "NNCCO",
      "barrier": 209,
      "reaction_energy": -147,
      "error": 1
    }
  ]
}